Isomers, calculated energies in kcal/mol (gas phase, no zero-point energy; best shapes found; ±0.5 kcal/mol)

| isomer | energy |
|---|---|
| C=C(/N=C/N)PN | 0 |
| C=C(/N=C\N)PN | 2 |
| N=CCC(=N)PN | 2 |
| NPC1=NC(N)C1 | 12 |
| N/P=C1\CC(N)N1 | 14 |